Reactions found by calculation (gas phase, no zero-point energy; relative to separate molecules; from a machine-learned potential)

O=C(O/[N:3]=C(/CF)N=[O:4])[CH2:2][NH2:1]>>O=C(O[NH:3]/C(CF)=N\[OH:4])[CH:2]=[NH:1]
broken N1-H5, C2-H6; formed N3-H6, O4-H5
ΔE = -64 ± 3 kJ/mol, activation energy 187 ± 9 kJ/mol

NCC(=O)O/[N:1]=C(\N=O)[CH2:2]F>>NCC(=O)O[NH:1]/C(N=O)=[CH:2]/F
broken C2-H3; formed N1-H3
ΔE = 23 ± 9 kJ/mol, activation energy 282 ± 9 kJ/mol

---

CC[C:3]1=C2C1[CH2:4]2.COC(Br)[C:1]#[N:2]>>CC[C@@:3]1([C:1]([C@@H](Br)OC)=[NH:2])C2=[CH:4][C@@H]21
broken C4-H5; formed C1-C3, N2-H5
ΔE = -21 ± 4 kJ/mol, activation energy 129 ± 4 kJ/mol

COC(Br)[C:1]#[N:2].C[CH2:3]C1=C2CC21>>CO[C@@H](Br)[C:1](=[NH:2])[C@@H:3](C)C1=C2C[C@H]21
broken C3-H4; formed C1-C3, N2-H4
ΔE = -34 ± 4 kJ/mol, activation energy 377 ± 4 kJ/mol